Calculated start, saddle point and product (gas phase, no zero-point energy; from a machine-learned potential, ±0.4 kcal/mol)

C/C=C\C=C\C/C=C\C → C=C/C=C\CC/C=C\C ([1,5] hydrogen shift)

Reactant (Å):
C -1.80 -2.14 0.87
C -2.75 -1.54 -0.12
C -2.52 -0.51 -0.94
C -1.27 0.24 -1.08
C -0.04 -0.29 -1.13
C 1.22 0.51 -1.27
C 2.17 0.22 -0.14
C 2.43 1.01 0.91
C 1.84 2.35 1.19
H -2.32 -2.39 1.79
H -1.37 -3.07 0.49
H -0.98 -1.46 1.09
H -3.75 -1.98 -0.15
H -3.35 -0.15 -1.54
H -1.36 1.32 -1.19
H 0.07 -1.37 -1.07
H 0.97 1.57 -1.32
H 1.71 0.25 -2.21
H 2.67 -0.74 -0.19
H 3.14 0.64 1.64
H 1.14 2.67 0.42
H 1.31 2.34 2.14
H 2.62 3.11 1.27

Transition state (Å), 38.2 kcal/mol above it:
C -1.65 -1.95 0.43
C -2.73 -1.39 -0.29
C -2.53 -0.57 -1.40
C -1.28 -0.03 -1.66
C -0.09 -0.47 -1.02
C 1.08 0.49 -0.92
C 2.00 0.12 0.20
C 2.28 0.84 1.29
C 1.75 2.20 1.64
H -1.85 -2.24 1.46
H -1.00 -2.66 -0.07
H -0.69 -0.95 0.17
H -3.71 -1.36 0.17
H -3.39 -0.12 -1.87
H -1.26 0.94 -2.15
H 0.22 -1.49 -1.22
H 0.70 1.50 -0.80
H 1.64 0.47 -1.86
H 2.47 -0.86 0.11
H 2.97 0.41 2.01
H 1.05 2.58 0.89
H 1.23 2.17 2.60
H 2.56 2.92 1.74

Product (Å), at 2.2 kcal/mol:
C -2.43 -2.34 0.45
C -3.02 -1.35 -0.23
C -2.48 -0.65 -1.39
C -1.20 -0.32 -1.63
C -0.02 -0.57 -0.74
C 0.96 0.61 -0.75
C 2.16 0.34 0.09
C 2.61 1.05 1.13
C 2.03 2.31 1.68
H -2.92 -2.80 1.30
H -1.47 -2.74 0.16
H -0.35 -0.76 0.28
H -4.01 -1.04 0.09
H -3.21 -0.33 -2.12
H -0.99 0.20 -2.55
H 0.52 -1.46 -1.07
H 0.44 1.51 -0.42
H 1.27 0.79 -1.78
H 2.72 -0.56 -0.18
H 3.51 0.69 1.63
H 1.14 2.63 1.15
H 1.77 2.18 2.73
H 2.76 3.12 1.63

Bond lengths, start to saddle to product (Å; atoms in order): C1–H12 1.09, 1.42, 2.62; C5–H12 2.68, 1.41, 1.09